Calculated start, saddle point and product (gas phase, electronic energies; machine-learned potential, ±1.9 kJ/mol)

C=C(C)C1(OC)CN1O → COC(CN=O)=C(C)C

Reactant (Å):
C -0.6 1.8 -1.1
C 0.0 0.8 -0.7
C 1.5 0.5 -1.1
C -0.6 -0.3 0.2
O -0.4 -1.6 -0.2
C 0.6 -2.3 0.3
C -1.8 0.0 1.0
N -0.4 -0.1 1.6
O 0.1 1.2 2.0
H -1.7 2.0 -0.9
H -0.2 2.6 -1.8
H 1.5 -0.4 -1.7
H 2.1 0.4 -0.2
H 1.8 1.3 -1.7
H 0.6 -3.3 -0.1
H 1.6 -1.9 0.1
H 0.6 -2.3 1.4
H -2.2 1.0 1.0
H -2.4 -0.8 1.3
H 0.0 1.8 1.3

Transition state (Å), 94 kJ/mol above it:
C -0.2 2.0 -0.3
C 0.1 0.7 -0.7
C 1.3 0.3 -1.5
C -0.7 -0.3 -0.0
O -0.4 -1.7 -0.3
C 0.7 -2.2 0.4
C -1.8 -0.1 0.9
N -0.7 0.1 1.8
O -0.4 1.3 2.1
H -1.2 2.3 -0.2
H 0.4 2.8 -0.8
H 1.2 -0.6 -2.0
H 2.2 0.3 -0.8
H 1.4 1.1 -2.2
H 0.7 -3.3 0.1
H 1.7 -1.8 -0.0
H 0.7 -2.0 1.4
H -2.4 0.8 0.8
H -2.4 -1.0 1.1
H -0.1 1.9 1.0

Product (Å), at -46 kJ/mol:
C 0.1 2.1 -0.3
C 0.3 0.7 -0.7
C 1.3 0.4 -1.7
C -0.4 -0.3 -0.1
O -0.3 -1.6 -0.5
C 0.3 -2.4 0.5
C -1.5 -0.0 1.0
N -0.8 0.1 2.3
O -1.0 1.2 2.8
H -0.6 2.3 0.4
H -0.1 2.7 -1.2
H 1.4 -0.7 -1.9
H 2.3 0.8 -1.4
H 1.0 0.8 -2.7
H 0.3 -3.4 0.1
H 1.3 -2.1 0.7
H -0.3 -2.4 1.4
H -2.1 0.9 0.8
H -2.1 -0.9 1.1
H 1.1 2.5 0.0

Changing bonds at start, saddle and product (Å; atoms numbered as listed): C4–N8 1.48, 1.90, 2.44; O9–H20 0.97, 1.21, 3.70; C1–H20 2.51, 1.37, 1.09


C/C=C(\O)OCC → C=C.CCC(=O)O (loss of ethylene)

Reactant (Å):
C -0.0 2.7 -0.2
C -0.6 1.4 -0.2
C -0.2 0.4 0.7
O 0.9 0.5 1.5
O -0.9 -0.8 0.7
C -0.1 -1.9 0.3
C 0.2 -1.9 -1.2
H 0.8 2.8 0.5
H -0.8 3.5 0.1
H 0.3 3.0 -1.2
H -1.5 1.1 -0.8
H 0.7 0.0 2.3
H 0.8 -2.0 0.9
H -0.7 -2.8 0.6
H -0.7 -1.9 -1.7
H 0.8 -2.8 -1.4
H 0.8 -1.0 -1.4

Transition state (Å), 150 kJ/mol above it:
C 0.4 2.2 -0.6
C -0.5 1.1 -0.2
C -0.3 0.4 1.0
O 0.8 0.7 1.8
O -1.0 -0.6 1.3
C -0.4 -2.1 0.2
C 0.1 -1.5 -1.0
H 1.3 2.2 -0.1
H -0.1 3.2 -0.3
H 0.5 2.2 -1.7
H -1.5 1.0 -0.6
H 0.8 0.1 2.5
H 0.3 -2.5 0.9
H -1.4 -2.5 0.2
H -0.5 -1.7 -1.9
H 1.2 -1.6 -1.2
H -0.0 -0.3 -0.8

Product (Å), at -51 kJ/mol:
C -0.0 2.6 -0.3
C -0.6 1.2 -0.3
C -0.6 0.5 1.1
O 0.6 0.7 1.7
O -1.5 -0.1 1.6
C 0.2 -2.6 -0.1
C 0.7 -2.5 -1.3
H 1.0 2.6 -0.0
H -0.6 3.2 0.3
H -0.1 3.0 -1.3
H -1.6 1.2 -0.6
H 0.5 0.2 2.5
H 0.8 -2.7 0.8
H -0.9 -2.5 0.2
H 0.0 -2.4 -2.1
H 1.7 -2.6 -1.5
H -0.0 0.5 -1.0

Bond lengths, start to saddle to product (Å; atoms in order): O5–C6 1.44, 2.03, 3.43; C7–H17 1.09, 1.26, 3.13; C2–H17 3.08, 1.57, 1.09